Calculated start, saddle point and product (gas phase, electronic energies; ±0.6 kcal/mol)

CC(=O)C/C=C\C=C/[SiH3] → CC(=O)CC/C=C\C=[SiH2] ([1,5] hydrogen shift)

Start (Å)
C 0.781 -1.215 -0.369
C 0.815 -0.755 -1.626
C 1.087 0.619 -2.071
C 0.418 1.739 -1.744
C 1.023 -0.422 0.878
C -0.142 -0.359 1.858
C -1.070 -1.543 1.925
O -0.281 0.604 2.577
Si -1.115 1.915 -0.709
H 0.607 -2.277 -0.236
H 0.704 -1.483 -2.423
H 1.906 0.701 -2.781
H 0.788 2.653 -2.201
H 1.836 -0.897 1.438
H 1.333 0.597 0.663
H -0.502 -2.456 2.110
H -1.799 -1.390 2.713
H -1.576 -1.666 0.967
H -0.817 2.643 0.537
H -1.689 0.596 -0.380
H -2.104 2.691 -1.482

Saddle point (Å), 35.7 kcal/mol above the start
C 0.327 -0.841 -0.407
C 1.128 -0.691 -1.563
C 1.319 0.544 -2.192
C 0.509 1.652 -1.976
C 0.789 -0.229 0.908
C -0.218 -0.201 2.044
C -1.229 -1.318 2.117
O -0.167 0.662 2.891
Si -0.918 1.664 -0.876
H -0.065 -1.848 -0.269
H 1.372 -1.574 -2.141
H 1.988 0.563 -3.045
H 0.561 2.418 -2.741
H 1.608 -0.862 1.268
H 1.202 0.769 0.780
H -0.733 -2.286 2.045
H -1.776 -1.247 3.051
H -1.923 -1.247 1.278
H -0.736 1.932 0.556
H -0.805 -0.056 -0.704
H -2.030 2.498 -1.381

Product (Å), 15.7 kcal/mol from the start
C 0.063 -0.761 -0.426
C 0.987 -0.522 -1.574
C 1.034 0.596 -2.324
C 0.220 1.792 -2.225
C 0.690 -0.319 0.910
C -0.283 -0.437 2.061
C -0.842 -1.808 2.353
O -0.627 0.533 2.702
Si -0.798 2.488 -1.018
H -0.188 -1.820 -0.373
H 1.681 -1.316 -1.817
H 1.755 0.600 -3.133
H 0.279 2.436 -3.100
H 1.558 -0.949 1.115
H 1.026 0.715 0.853
H -0.075 -2.576 2.262
H -1.277 -1.821 3.347
H -1.621 -2.036 1.625
H -1.047 1.964 0.328
H -0.874 -0.216 -0.582
H -1.456 3.758 -1.339

Changing bonds at start, saddle and product (Å; atoms numbered as listed): Si9–H20 1.48, 1.73, 2.74; C1–H20 3.06, 1.41, 1.09